Loss of ethane, calculated barrier (gas phase, electronic energies; closed-shell steps only)

barrier in kJ/mol
CCN(C)/C(C)=N\CO → C/N=C(C)/N=C/O.CC: 273 ± 3
CCC(O)/C(F)=N\C → C=N/C(F)=C/O.CC: 326 ± 2
CC[Si](C)(N)Br → CC.C[Si](=N)Br: 343 ± 2
CCC(O)=C=CO → CC.O=C=C=CO: 375 ± 9
CCP(N)C(C)Br → CC.CC(Br)P=N: 380 ± 2
CC[C@H](O)[C@H](F)OBr → CC.O=CC(F)OBr: 398 ± 2